Calculated relative energies of isomers, kcal/mol (gas phase, electronic energies; best shapes found; ±0.6 kcal/mol)

isomer,energy
CC1(C)C[SiH2]SC1N,0.0
C[C@H]1CC[SiH2]S[C@@H]1N,2.8
C/C(=C\N)CC[SiH2]S,15.0
CC(C=N)CC[SiH2]S,15.4
CCCC[SiH2]SC=N,17.9
CC(CC[SiH3])C(N)=S,24.7

isomer,energy
C[C@H]1CC[C@@H]([Si](C)(C)N)S1,0.0
CC[C@H]1SCCC[Si@@]1(C)N,4.4
C=CS[Si@](C)(N)[C@@H](C)CC,8.7
CCC1SCCN[Si]1(C)C,10.8
C=CSC(CC)[Si](C)(C)N,22.3
C=CS[C@H](CC)[Si@@]([CH2-])(C)[NH3+],76.8

isomer,energy
CO[C@H]1C(C)=CC[C@H]1N,0.0
C/C=C(/C)C(C=N)OC,15.0
CO/C=C(/C)[C@H]1C[C@H]1N,25.2

isomer,energy
CC1CCC(C#N)=C1N,0.0
C[C@H]1CC[C@H](C#N)C1=N,6.3
C[C@H]1CC[C@@H](C#N)C1=N,6.7
CC1CCC(=C=N)C1=N,28.3

isomer,energy
N=NC1=NCNN1,0.0
N=N[C-]1NCN=[NH+]1,9.3
C=NC(N=N)N=N,22.2

isomer,energy
CB1CO/C1=N/C#N,0.0
C[B-]1(C#[N+]C#N)CO1,13.8
C=BCO/C=N/C#N,23.3

isomer,energy
CCc1ncnc(O)n1,0.0
CCc1ncnc(=O)[nH]1,0.8
CCc1nc[nH]c(=O)n1,1.2
CC/C(N=C=O)=N/C=N,25.4
CCC1=NCN2C(=O)N12,67.1

isomer,energy
CC(C)(C)/[O+]=C/CC(N)=O,0.0
CC(C)(C)OC1COC1=[NH2+],16.5
CC(C)(C)[O+]1CC1C(N)=O,29.4
CC(C)C[O+]1CC1C(N)=O,37.3
CC(C)(C)[O+]1C/C1=C(/N)O,56.9

isomer,energy
C=C/C=N\c1ccc(N)cc1,0.0
C=C/C=N\C1=CCC(=N)C=C1,25.9
NC1=C[C@H]2C3=C[C@@H]1C[C@@H]2C=N3,37.5

isomer,energy
CC1C=CNCN(C)C1,0.0
C#CC(C)CN(C)CN,29.5
C=C1CC1CN(C)CN,35.6